Calculated reaction path (electronic energies, gas phase; from a machine-learned potential, ±0.5 kcal/mol)

C=C=CO[C@@H](F)[C@H](C)CO → C#CC.CC(CO)C(=O)F

21
reactant, positions in Å
C 0.3 2.4 -3.0
C 0.0 1.2 -2.6
C -0.3 0.0 -2.2
O -0.4 -0.4 -0.9
C -0.1 0.5 0.1
F -1.1 1.4 0.2
C 0.1 -0.2 1.4
C 1.3 -1.1 1.4
C -1.2 -1.0 1.8
O -1.4 -2.2 1.1
H 1.4 2.7 -3.2
H -0.4 3.2 -3.1
H -0.6 -0.8 -2.9
H 0.9 1.0 -0.2
H 0.2 0.6 2.2
H 1.2 -1.9 0.7
H 1.5 -1.6 2.4
H 2.2 -0.6 1.2
H -1.1 -1.3 2.9
H -2.0 -0.3 1.7
H -1.4 -2.0 0.2

21
transition state, 46.8 kcal/mol above the reactant
C 0.8 1.8 -1.8
C 0.2 0.9 -2.8
C -0.5 -0.1 -2.7
O -0.9 -0.5 -1.0
C -0.6 0.4 -0.2
F -1.6 1.3 0.1
C 0.0 -0.0 1.2
C 1.4 -0.7 0.9
C -1.0 -0.9 1.9
O -1.2 -2.2 1.3
H 1.9 1.7 -1.7
H 0.4 2.7 -1.8
H -1.1 -0.9 -3.2
H 0.3 1.2 -0.7
H 0.2 0.9 1.7
H 1.2 -1.6 0.3
H 1.8 -1.0 1.9
H 2.0 -0.0 0.4
H -0.6 -1.1 2.9
H -1.9 -0.4 2.1
H -1.4 -2.0 0.4

21
product, -12.3 kcal/mol relative to the reactant
C 1.2 1.7 -2.6
C 0.7 0.4 -2.5
C 0.3 -0.8 -2.4
O -2.3 0.1 -0.1
C -1.3 0.6 0.5
F -0.9 1.8 0.2
C -0.5 -0.1 1.6
C 1.0 -0.1 1.2
C -1.0 -1.4 1.9
O -0.9 -2.3 0.8
H 2.3 1.8 -2.5
H 0.8 2.2 -3.5
H -0.1 -1.8 -2.4
H 0.8 2.3 -1.7
H -0.6 0.6 2.4
H 1.1 -0.7 0.3
H 1.6 -0.4 2.0
H 1.3 0.9 0.9
H -0.5 -1.9 2.7
H -2.1 -1.4 2.2
H -1.5 -2.0 0.1

Bond lengths, start to saddle to product (Å; atoms in order): C3–O4 1.38, 1.81, 3.58; C5–H14 1.09, 1.31, 3.53; C1–H14 3.15, 1.37, 1.09


CC(=O)F.[Br-] → CBr.[C-]#[O+].[F-] (loss of fluoride)

8
reactant, positions in Å
C -0.1 -0.1 0.1
C -0.2 1.3 -0.3
O -1.2 2.0 -0.6
F 1.0 1.9 -0.2
H 0.5 -0.7 -0.5
H 0.3 -0.2 1.1
H -1.1 -0.6 0.1
Br 0.5 -3.4 0.7

8
transition state, 61.5 kcal/mol above the reactant
C 0.0 -0.8 0.1
C -0.4 1.5 -0.3
O -1.0 2.3 -0.9
F 0.7 2.2 0.5
H 0.3 -0.8 -0.9
H 0.7 -0.3 0.8
H -1.0 -0.8 0.3
Br 0.4 -2.9 0.6

8
product, 50.9 kcal/mol relative to the reactant
C 0.5 -0.8 0.6
C -1.5 1.3 -1.3
O -1.9 2.4 -1.6
F 0.1 1.6 0.1
H 0.8 -0.7 -0.5
H 1.1 -0.2 1.2
H -0.5 -0.7 0.7
Br 1.0 -2.7 1.1

Changing bonds at start, saddle and product (Å; atoms numbered as listed): C1–C2 1.48, 2.35, 3.50; C2–F4 1.37, 1.56, 2.14; C1–Br8 3.43, 2.26, 1.99